Isomers by computed energy, kJ/mol (gas phase, no zero-point energy; best shapes found; from a machine-learned potential, ±2 kJ/mol)

C=C(N)C(O)=C(C)C < CC(C)=CC(=N)CO < CC(C)=CC1(N)CO1 < CC(C)=C=C(N)CO < CC(C)C1=C(N)CO1 < CC1(C)[C-]=C(CO)[NH2+]1
0, 8, 66, 76, 92, 304

O=C1CN2CCC1(Cl)/C2=C\O < O=C=C=C1CCNCC1(O)Cl < O=C1CNCCC1(Cl)C#CO < OC#C[C@@]1(Cl)CCN2C[C@@]21O
0, 57, 110, 190